Calculated reaction energies (gas phase, no zero-point energy; reactants and products apart; ±0.6 kcal/mol)

COC(=O)C[C:1](F)=[O:2].[SiH4:3] → COC(=O)C[CH:1](F)[O:2][SiH3:3] (addition): broken Si3-H4; formed C1-H4, O2-Si3; ΔE = -33.5 kcal/mol

COC(=O)C[C:1](=O)[F:2].[SiH4:3] → COC(=O)C[C:1](=O)[SiH3:3].[FH:2] (exchange): broken C1-F2, Si3-H4; formed C1-Si3, F2-H4; ΔE = 2.8 kcal/mol

O=[C:1](CC1CCC1)[F:2].[SiH4:3] → O=[CH:1]CC1CCC1.[F:2][SiH3:3] (exchange): broken C1-F2, Si3-H4; formed C1-H4, F2-Si3; ΔE = -28.9 kcal/mol

F[C:1](CC1CCC1)=[O:2].[SiH4:3] → F[CH:1](CC1CCC1)[O:2][SiH3:3] (addition): broken Si3-H4; formed C1-H4, O2-Si3; ΔE = -30.2 kcal/mol

O=C(F)CC1C[CH2:1]C1.[SiH4:2] → O=C(F)C[C@@H]1C[C@H:1]([SiH3:2])C1.[H:3][H:4] (exchange): broken C1-H3, Si2-H4; formed C1-Si2, H3-H4; ΔE = 6.2 kcal/mol

CP(C)C[C:1](=O)[F:2].[SiH4:3] → CP(C)C[CH:1]=O.[F:2][SiH3:3] (exchange): broken C1-F2, Si3-H4; formed C1-H4, F2-Si3; ΔE = -30.3 kcal/mol

CP(C)C[C:1](F)=[O:2].[SiH4:3] → CP(C)C[CH:1](F)[O:2][SiH3:3] (addition): broken Si3-H4; formed C1-H4, O2-Si3; ΔE = -30.2 kcal/mol

CN(C)C[C:1](=O)[F:2].[SiH4:3] → CN(C)C[CH:1]=O.[F:2][SiH3:3] (exchange): broken C1-F2, Si3-H4; formed C1-H4, F2-Si3; ΔE = -30.4 kcal/mol

CN(C)C[C:1](F)=[O:2].[SiH4:3] → CN(C)C[CH:1](F)[O:2][SiH3:3] (addition): broken Si3-H4; formed C1-H4, O2-Si3; ΔE = -31.1 kcal/mol

CN(C)[CH2:1]C(=O)F.[SiH4:2] → CN(C)[CH:1](C(=O)F)[SiH3:2].[H:3][H:4] (exchange): broken C1-H3, Si2-H4; formed C1-Si2, H3-H4; ΔE = 8.9 kcal/mol

N#CC[C:1](F)=[O:2].[SiH4:3] → N#CC[CH:1](F)[O:2][SiH3:3] (addition): broken Si3-H4; formed C1-H4, O2-Si3; ΔE = -35.1 kcal/mol

O=C(F)C[C:1]#[N:2].[SiH4:3] → O=C(F)C/[CH:1]=[N:2]/[SiH3:3] (addition): broken Si3-H4; formed C1-H4, N2-Si3; ΔE = -23.9 kcal/mol

N#CC[C:1](=O)[F:2].[SiH4:3] → N#CC[C:1](=O)[SiH3:3].[FH:2] (exchange): broken C1-F2, Si3-H4; formed C1-Si3, F2-H4; ΔE = 2.3 kcal/mol

N#C[CH2:1]C(=O)F.[SiH4:2] → N#C[CH:1](C(=O)F)[SiH3:2].[H:3][H:4] (exchange): broken C1-H3, Si2-H4; formed C1-Si2, H3-H4; ΔE = 4.8 kcal/mol

C#CCC[C:1](=O)[F:2].[SiH4:3] → C#CCC[CH:1]=O.[F:2][SiH3:3] (exchange): broken C1-F2, Si3-H4; formed C1-H4, F2-Si3; ΔE = -29.8 kcal/mol

C#CCC[C:1](F)=[O:2].[SiH4:3] → C#CCC[CH:1](F)[O:2][SiH3:3] (addition): broken Si3-H4; formed C1-H4, O2-Si3; ΔE = -31.1 kcal/mol

O=C(F)CC[C:1]#[CH:2].[SiH4:3] → O=C(F)CC[C:1](=[CH2:2])[SiH3:3] (addition): broken Si3-H4; formed C1-Si3, C2-H4; ΔE = -41.7 kcal/mol

C[C:1](NCC(=O)F)=[O:2].[SiH4:3] → C[CH:1](NCC(=O)F)[O:2][SiH3:3] (addition): broken Si3-H4; formed C1-H4, O2-Si3; ΔE = -21.7 kcal/mol

CC(=O)NC[C:1](F)=[O:2].[SiH4:3] → CC(=O)NC[CH:1](F)[O:2][SiH3:3] (addition): broken Si3-H4; formed C1-H4, O2-Si3; ΔE = -32.6 kcal/mol

CC(=O)NC[C:1](=O)[F:2].[SiH4:3] → CC(=O)NC[CH:1]=O.[F:2][SiH3:3] (exchange): broken C1-F2, Si3-H4; formed C1-H4, F2-Si3; ΔE = -31.6 kcal/mol

C[C:3](NC[C:1](F)=[O:2])=[O:4].[SiH4:5] → C[C@:3]1([O:4][SiH3:5])NC[C@H:1](F)[O:2]1 (two become one): broken Si5-H6; formed C1-H6, O2-C3, O4-Si5; ΔE = -24.6 kcal/mol

CC(=O)[NH:1]CC(=O)F.[SiH4:2] → CC(=O)[N:1](CC(=O)F)[SiH3:2].[H:3][H:4] (exchange): broken N1-H3, Si2-H4; formed N1-Si2, H3-H4; ΔE = -4.7 kcal/mol

OC[C:1](F)=[O:2].[SiH4:3] → OC[CH:1](F)[O:2][SiH3:3] (addition): broken Si3-H4; formed C1-H4, O2-Si3; ΔE = -32.0 kcal/mol

O=[C:1](CO)[F:2].[SiH4:3] → O=[CH:1]CO.[F:2][SiH3:3] (exchange): broken C1-F2, Si3-H4; formed C1-H4, F2-Si3; ΔE = -31.8 kcal/mol

O=C(F)C[OH:1].[SiH4:2] → O=C(F)C[O:1][SiH3:2].[H:3][H:4] (exchange): broken O1-H3, Si2-H4; formed O1-Si2, H3-H4; ΔE = -13.5 kcal/mol